Easiest reactions found, calculated (electronic energies, gas phase; products apart; from a machine-learned potential)

Start: CC/C=C/C(C)SOC
1. CC/C=C/C(C)=S.CO; reaction energy -2 ± 3 kJ/mol   Ea = 226 ± 3 kJ/mol  (loss of methanol)
2. C/C=C\C(CC)SOC; reaction energy 5 ± 3 kJ/mol   Ea = 226 ± 9 kJ/mol  ([1,3] shift of a group)
3. CC/C=C/[CH-][S+](C)OC; reaction energy 124 ± 3 kJ/mol   Ea = 289 ± 3 kJ/mol  ([1,2] shift of a group)
4. CC=C=CCC.COS; reaction energy 159 ± 3 kJ/mol   Ea = 289 ± 3 kJ/mol